Computed reactions and their energies (gas phase, electronic energies; from a machine-learned potential, ±0.8 kcal/mol)

reaction, reaction energy (kcal/mol)
C#CCOC(=C=C=C=O)C#N >> C=C=CC(=C=C=O)C(=O)C#N  -33.7
C#CCOC(=C=C=C=O)C#N >> C#CCC(=C=C=O)C(=O)C#N  -29.7